Calculated reactions, lowest barriers found (electronic energies, gas phase; products apart; ±0.6 kcal/mol)

{
  "reactant": "CC(=N)OC(C)CO",
  "reactions_kcal_mol": [
    {
      "product": "C[C@H]1CO[C@](C)(N)O1",
      "reaction_energy": -2.4,
      "barrier": 42.4
    },
    {
      "product": "C/C=C/O.CC(N)=O",
      "reaction_energy": 4.5,
      "barrier": 52.6
    },
    {
      "product": "CC(N)=O.CCC=O",
      "reaction_energy": -4.2,
      "barrier": 61.6
    },
    {
      "product": "C=C(C)OC(C)=N.O",
      "reaction_energy": 15.1,
      "barrier": 71.4,
      "type": "loss of water"
    },
    {
      "product": "CC(=N)OCC(C)O",
      "reaction_energy": 1.0,
      "barrier": 72.7
    },
    {
      "product": "C=O.CCOC(C)=N",
      "reaction_energy": 23.1,
      "barrier": 111.8,
      "type": "loss of formaldehyde"
    }
  ]
}

---

{
  "reactant": "C/C=N\\N=S",
  "reactions_kcal_mol": [
    {
      "product": "C=C/N=[NH+]/[S-]",
      "reaction_energy": 3.0,
      "barrier": 32.2,
      "type": "[1,4] hydrogen shift"
    },
    {
      "product": "C1CSN=N1",
      "reaction_energy": -27.1,
      "barrier": 61.3
    }
  ]
}

---

{
  "reactant": "C=C(CO)C/C(N)=N\\O",
  "reactions_kcal_mol": [
    {
      "product": "C[C@]1(CO)C[C@]1(N)N=O",
      "reaction_energy": 23.8,
      "barrier": 45.0
    },
    {
      "product": "C=C(CO)CC(=N)NO",
      "reaction_energy": 8.2,
      "barrier": 53.1,
      "type": "[1,3] hydrogen shift"
    },
    {
      "product": "NC1=NOCC(CO)C1",
      "reaction_energy": -5.8,
      "barrier": 86.0
    }
  ]
}